Computed barriers and reaction energies (gas phase, electronic energies; products apart; ±0.8 kcal/mol)

reactant: CC[C@@:1]1([O:2]Br)C(=O)N[C@H](C)[NH:3]1
product: Br[OH:2].CC[C:1]1=[N:3]C(C)NC1=O
bonds: broken C1-O2, N3-H4; formed O2-H4
barrier: 36.3 kcal/mol
reaction energy: 7.3 kcal/mol

reactant: CC[C@]1(OBr)C(=O)[NH:3][C@@H:2](C)[NH:1]1
product: CCC(OBr)(C(=O)/[N:3]=[CH:2]\C)[NH2:1]
bonds: broken N1-C2, N3-H4; formed N1-H4
barrier: 80.8 kcal/mol
reaction energy: 19.6 kcal/mol

reactant: CC[C@@]1(OBr)N[C@H:1]([CH3:2])[NH:3]C1=O
product: CCC1(OBr)N[CH:1]=[N:3]C1=O.[CH4:2]
bonds: broken C1-C2, N3-H4; formed C2-H4
barrier: 93.2 kcal/mol
reaction energy: 18.2 kcal/mol